Easiest reactions found, calculated (electronic energies, gas phase; reactants and products apart; closed-shell steps only; machine-learned potential)

**C=C(N)N1OO1.CC1=CC=C=C1**

| product | reaction energy (kcal/mol) | barrier (kcal/mol) | kind |
|---|---|---|---|
| CC1=CC(CC(=N)N2OO2)C=C1 | -94.1 ± 2.2 | 0.5 ± 2.2 | addition |
| C=C(N)N=O.CC1=CC(=O)C=C1 | -165.2 ± 2.2 | 1.8 ± 2.2 |  |

**FC(F)(F)Oc1ccc(C2CO2)cc1**

| product | reaction energy (kcal/mol) | barrier (kcal/mol) | kind |
|---|---|---|---|
| O=CCc1ccc(OC(F)(F)F)cc1 | -20.8 ± 1.0 | 53.5 ± 2.2 |  |
| CC(=O)c1ccc(OC(F)(F)F)cc1 | -30.0 ± 1.0 | 64.9 ± 2.2 |  |
| FC(F)(F)OC12C=CC(=COC1)C=C2 | 63.3 ± 1.0 | 100.0 ± 1.0 | [1,5] shift of a group |

**CCCC(F)(CF)ON**

| product | reaction energy (kcal/mol) | barrier (kcal/mol) | kind |
|---|---|---|---|
| CC/C=C(/CF)ON.F | 21.6 ± 0.6 | 58.4 ± 0.6 | loss of hydrogen fluoride |
| CCCC(F)C(=O)F.N | -38.0 ± 0.6 | 69.2 ± 2.1 | loss of ammonia |
| CCC/C(F)=C\F.NO | 29.1 ± 0.6 | 77.7 ± 0.6 |  |
| CCC/C(F)=C/F.NO | 28.8 ± 0.6 | 79.2 ± 0.7 |  |
| CC/C=C(/F)CF.NO | 29.2 ± 0.6 | 80.4 ± 0.6 |  |

**O=C(O)c1ccccc1.[SiH4]**

| product | reaction energy (kcal/mol) | barrier (kcal/mol) | kind |
|---|---|---|---|
| OC(O[SiH3])c1ccccc1 | -21.8 ± 0.7 | 41.8 ± 0.7 | addition |
| O=C(O)C1=CC([SiH3])C=CC1 | 3.3 ± 0.7 | 47.1 ± 0.7 | addition |
| O=C(O)C1([SiH3])C=CCC=C1 | 7.3 ± 0.7 | 49.1 ± 0.7 | addition |
| O=C(O)C1=CCC=CC1[SiH3] | 3.8 ± 0.7 | 49.5 ± 0.7 | addition |
| O=C(O)[C@H]1C=C[C@H]([SiH3])C=C1 | 8.3 ± 0.7 | 51.2 ± 0.7 | addition |
| OC(O)=C1C=CC=CC1[SiH3] | 26.1 ± 0.7 | 57.4 ± 0.7 | addition |

**COCSCN.OC[C@@H]1N[C@@H]1F**

| product | reaction energy (kcal/mol) | barrier (kcal/mol) | kind |
|---|---|---|---|
| COCSCN.F.OCC1C=N1 | 22.0 ± 0.8 | 29.0 ± 0.9 | loss of hydrogen fluoride |

**Nc1ccc(-c2cccc(CO)c2)cc1**

| product | reaction energy (kcal/mol) | barrier (kcal/mol) | kind |
|---|---|---|---|
| C=O.Nc1ccc(-c2ccccc2)cc1 | 19.5 ± 1.1 | 90.2 ± 1.1 | loss of formaldehyde |

**C=C(Cl)N(P)C(C)CC**

| product | reaction energy (kcal/mol) | barrier (kcal/mol) | kind |
|---|---|---|---|
| C/C(Cl)=N/P.C=CCC | 8.2 ± 0.6 | 49.4 ± 0.7 |  |
| C/C(Cl)=N\P.C/C=C/C | 13.3 ± 0.6 | 53.3 ± 0.7 |  |
| C/C(Cl)=N\P.C/C=C\C | 14.4 ± 0.6 | 54.5 ± 0.6 |  |
| C=C(Cl)NP.C=CCC | 16.2 ± 0.6 | 70.5 ± 0.6 |  |

**CCC1SNNC1=O**

| product | reaction energy (kcal/mol) | barrier (kcal/mol) | kind |
|---|---|---|---|
| CCC1SNN=C1O | 7.7 ± 0.6 | 51.2 ± 0.6 | [1,3] hydrogen shift |
| CCC1[SH+]NN=C1[O-] | 48.2 ± 0.6 | 65.1 ± 0.6 | hydrogen shift |
| CCC1=C(O)NNS1 | 23.3 ± 0.6 | 84.3 ± 0.6 | [1,3] hydrogen shift |
| CC[C@@H]1SN2N[C@]12O | 37.8 ± 0.6 | 88.2 ± 0.6 |  |
| CCC(C=O)SN=N | 25.8 ± 0.6 | 94.8 ± 0.6 |  |

**CC#Cc1ccc(S(C)=O)cc1**

| product | reaction energy (kcal/mol) | barrier (kcal/mol) | kind |
|---|---|---|---|
| [CH2-][S+]1OC2CC(C#CC)=CC=C21 | 61.9 ± 0.8 | 119.5 ± 0.8 |  |

**C=[N+]=[N-].O=[N+]([O-])c1ccccc1**

| product | reaction energy (kcal/mol) | barrier (kcal/mol) | kind |
|---|---|---|---|
| O=[N+]([O-])[C@@]12C=CC=C[C@@H]1CN=N2 | -3.1 ± 0.8 | 21.4 ± 0.8 | [3+2] cycloaddition |
| O=[N+]([O-])C1=C[C@@H]2N=NC[C@@H]2C=C1 | -2.6 ± 0.8 | 24.4 ± 0.8 | [3+2] cycloaddition |
| O=[N+]([O-])C1=CC=C[C@@H]2CN=N[C@H]12 | -3.3 ± 0.9 | 25.6 ± 0.8 | [3+2] cycloaddition |
| O=[N+]([O-])C1=C[C@@H]2CN=N[C@@H]2C=C1 | -3.2 ± 0.8 | 25.7 ± 0.8 | [3+2] cycloaddition |
| O=[N+]([O-])[C@@]12C=CC=C[C@@H]1N=NC2 | -3.2 ± 0.8 | 25.8 ± 0.8 | [3+2] cycloaddition |

**CC1=C([SiH](C)CO)CN1**

| product | reaction energy (kcal/mol) | barrier (kcal/mol) | kind |
|---|---|---|---|
| C=C(C(C)=N)[SiH](C)CO | -16.6 ± 0.6 | 29.4 ± 0.6 | ring opening |
| CC1=C([Si](C)(C)O)CN1 | -52.9 ± 0.6 | 60.9 ± 0.6 |  |
| C=[Si](C)C1=C(C)NC1.O | 22.0 ± 0.7 | 73.1 ± 0.7 | loss of water |
| C[C@@H]1NC[C@@]12OC[Si@H]2C | 11.1 ± 0.7 | 74.9 ± 0.6 |  |
| C=C1[NH2+]C[C-]1[SiH](C)CO | 43.2 ± 0.7 | 77.9 ± 0.6 | [1,3] hydrogen shift |

**COOc1ccc(N)cc1**

| product | reaction energy (kcal/mol) | barrier (kcal/mol) | kind |
|---|---|---|---|
| C=O.NC1=CCC(=O)C=C1 | -29.3 ± 0.7 | 14.7 ± 0.7 | loss of formaldehyde |